Partners for COC(=O)OC: lowest computed barriers found (gas phase, electronic energies; relative to separate molecules; ±0.5 kcal/mol)

barrier and reaction energy in kcal/mol
formic acid → COC(O)(OC)OC=O   17   9
formonitrile oxide → COC1(OC)OC=NO1   26   -19
vinyl alcohol → COC(O)(CC=O)OC   29   -3
methyl hydroperoxide → COOC(O)(OC)OC   37   3
hydrogen sulfide → COC(O)(S)OC   38   13
methanol → COC(O)(OC)OC   41   3